Loss of water: 9 computed examples (gas phase, electronic energies; products apart, ions in contact; closed-shell steps only; from a machine-learned potential, ±0.6 kcal/mol)

(barrier, reaction energy; kcal/mol)
COC1=[NH+]C=CC1CO>>C=C1C=C[NH+]=C1OC.O  44  2
C[C@@H](F)[C@]1(O)N[C@@H]1C>>C/C(F)=C1\NC1C.O  87  28
CC(O)CS>>CC1CS1.O  60  12
OCCCCS>>C1CCSC1.O  66  -7
C[C@H](C(=O)[C@@H](C)O)[C@H](Br)C#N>>C=CC(=O)[C@@H](C)[C@H](Br)C#N.O  72  17
C[C@@H]1COC(=O)[C@]1(O)Br>>CC1=C(Br)C(=O)OC1.O  81  12
C=C(O)C(N)ON(C)C>>C=C=C(N)ON(C)C.O  95  34
CC[C@@H](O)C[C@H](N)F>>CC/C=C/C(N)F.O  71  15
C=C(O)C(N)ON(C)C>>C#CC(N)ON(C)C.O  84  35